Lowest calculated barriers found (gas phase, no zero-point energy; products apart; closed-shell steps only; machine-learned potential)

O=N[C@@]12O[C@@H]1COC2=S
- O=CCOC([S-])=C=[N+]=O: Ea = 24.8 ± 2.1 kcal/mol   energy change -12.3 ± 0.6 kcal/mol
- C=COC1(N=O)SC1=O: Ea = 54.4 ± 0.7 kcal/mol   energy change 5.5 ± 0.6 kcal/mol
- O/N=c1/occoc1=S: Ea = 59.9 ± 0.7 kcal/mol   energy change -20.9 ± 0.6 kcal/mol
- O=CCC(=O)C(=S)N=O: Ea = 67.2 ± 0.7 kcal/mol   energy change -10.1 ± 2.1 kcal/mol
N[C@@H]1C(=O)[C@@]1(N)Cl
- N/C=C(\[O-])C(=[NH2+])Cl: Ea = 4.7 ± 0.5 kcal/mol   energy change -21.6 ± 0.5 kcal/mol  (ring opening)
- N/C=C(\N)C(=O)Cl: Ea = 28.3 ± 0.5 kcal/mol   energy change -47.2 ± 0.5 kcal/mol
- N/C=C(\N)Cl.[C-]#[O+]: Ea = 30.0 ± 0.5 kcal/mol   energy change -27.4 ± 0.5 kcal/mol  (retro-[2+1] cycloaddition)
- Cl.NC1=C(N)C1=O: Ea = 41.5 ± 0.5 kcal/mol   energy change -0.1 ± 0.5 kcal/mol  (loss of hydrogen chloride)
N=C(N)[C@@]1(O)C[C@@H]2OP21
- N=C(N)C1(O)CC=[O+][P-]1: Ea = 39.0 ± 0.7 kcal/mol   energy change 16.3 ± 0.7 kcal/mol  (ring opening)
- CC1OP1C(=O)C(=N)N: Ea = 79.9 ± 0.6 kcal/mol   energy change -4.7 ± 0.6 kcal/mol
CC1CC=NC1=C=CO
- CC1CC=[NH+]C1=C=C[O-]: Ea = 34.5 ± 0.6 kcal/mol   energy change 29.5 ± 0.6 kcal/mol  ([1,5] hydrogen shift)
- CC1C=CN=C1/C=C/O: Ea = 72.0 ± 0.6 kcal/mol   energy change -19.3 ± 0.6 kcal/mol  ([1,5] hydrogen shift)
- CC1CCN=C1C#CO: Ea = 87.1 ± 0.7 kcal/mol   energy change 7.2 ± 0.6 kcal/mol  ([1,5] hydrogen shift)
C=C(O)CC(CC)CO
- CC[C@@H]1CO[C@@](C)(O)C1: Ea = 51.1 ± 0.4 kcal/mol   energy change -16.6 ± 0.4 kcal/mol
- CCC(CO)CC(C)=O: Ea = 60.4 ± 0.4 kcal/mol   energy change -11.5 ± 0.4 kcal/mol  ([1,3] hydrogen shift)
- C=C(O)CC(=C)CC.O: Ea = 73.7 ± 0.4 kcal/mol   energy change 12.2 ± 0.4 kcal/mol  (loss of water)
- CC[C@@H]1COC[C@H](O)C1: Ea = 81.6 ± 0.4 kcal/mol   energy change -6.4 ± 0.4 kcal/mol
- C=C=CC(CC)CO.O: Ea = 88.7 ± 0.4 kcal/mol   energy change 29.8 ± 0.4 kcal/mol  (loss of water)
- C=C=O.CCC(C)CO: Ea = 92.9 ± 0.4 kcal/mol   energy change 17.9 ± 0.4 kcal/mol  (loss of ketene)
- C=C(O)CCCC.C=O: Ea = 94.0 ± 0.4 kcal/mol   energy change 20.2 ± 0.4 kcal/mol  (loss of formaldehyde)
- C[C@@]1(O)CC[C@@H](CO)C1: Ea = 94.7 ± 0.4 kcal/mol   energy change -13.3 ± 0.4 kcal/mol
C=C(CC=O)CC(=O)CC
- C=C1C=COC(O)(CC)C1: Ea = 33.5 ± 0.4 kcal/mol   energy change -4.3 ± 0.4 kcal/mol
- CCC(=O)C=C1CC(O)C1: Ea = 50.7 ± 0.6 kcal/mol   energy change 12.0 ± 0.4 kcal/mol
- C[C@@H]1C(=O)C[C@]1(C)CC=O: Ea = 64.3 ± 2.0 kcal/mol   energy change 3.1 ± 0.4 kcal/mol
- CCC1C=C(CC=O)CO1: Ea = 75.4 ± 2.0 kcal/mol   energy change 6.9 ± 0.4 kcal/mol
B[C@@H]1C(OCC=S)=C(C)[C@@H]1C
- B/C=C(OCC=S)\C(C)=C\C: Ea = 13.0 ± 0.8 kcal/mol   energy change -16.1 ± 0.8 kcal/mol  (ring opening)
- BC1=C(OCC=S)[C@H](C)[C@@H]1C: Ea = 61.5 ± 0.8 kcal/mol   energy change -8.3 ± 0.8 kcal/mol
CCC(=C=NS)CN
- CCC(=C=[NH+][S-])CN: Ea = 54.1 ± 0.6 kcal/mol   energy change 15.6 ± 0.6 kcal/mol  ([1,2] hydrogen shift)
- C=C.NCC#CNS: Ea = 65.6 ± 0.6 kcal/mol   energy change 43.5 ± 0.6 kcal/mol  (loss of ethylene)
- CCC1CN/C1=N\S: Ea = 72.2 ± 0.6 kcal/mol   energy change -14.2 ± 0.6 kcal/mol
CCC1=C(C#N)SC1
- CCC1C=[S+][C-]1C#N: Ea = 54.6 ± 0.6 kcal/mol   energy change 37.5 ± 0.6 kcal/mol  ([1,2] hydrogen shift)
- C/C=C1\CSC1=C=N: Ea = 66.2 ± 0.6 kcal/mol   energy change 26.6 ± 0.6 kcal/mol  ([1,5] hydrogen shift)
- N=C=C1SCC12CC2: Ea = 88.7 ± 2.1 kcal/mol   energy change 37.4 ± 0.6 kcal/mol
- CCC1=CSC1=C=N: Ea = 99.3 ± 0.8 kcal/mol   energy change 28.4 ± 0.6 kcal/mol  ([1,5] hydrogen shift)
[SiH3]OC1=CCCOC1
- C=CC(=C)O[SiH3].C=O: Ea = 56.0 ± 0.6 kcal/mol   energy change 28.3 ± 0.6 kcal/mol  (retro-[4+2] cycloaddition)
- C=C(CCC=O)O[SiH3]: Ea = 74.8 ± 0.6 kcal/mol   energy change -1.1 ± 0.6 kcal/mol
- C=C/C=C(\CO)O[SiH3]: Ea = 77.1 ± 0.6 kcal/mol   energy change 10.5 ± 0.6 kcal/mol
- C1=CCOCC1.O=[SiH2]: Ea = 83.0 ± 0.6 kcal/mol   energy change 30.2 ± 0.6 kcal/mol
- C1#CCOCC1.O[SiH3]: Ea = 91.0 ± 0.6 kcal/mol   energy change 67.6 ± 0.6 kcal/mol
- OC1=COCCC1[SiH3]: Ea = 93.8 ± 0.6 kcal/mol   energy change 22.3 ± 0.6 kcal/mol
- CC/C=C(\C=O)O[SiH3]: Ea = 94.7 ± 2.1 kcal/mol   energy change 1.3 ± 0.6 kcal/mol
- O[SiH2]C1=CCCOC1: Ea = 120.2 ± 2.1 kcal/mol   energy change -16.6 ± 0.6 kcal/mol
CC(C)SC1(C#N)NS1
- CC(C)SNC(=S)C#N: Ea = 44.6 ± 2.1 kcal/mol   energy change -19.6 ± 0.6 kcal/mol
- CC(C)SSC(=N)C#N: Ea = 49.3 ± 2.1 kcal/mol   energy change -27.4 ± 0.6 kcal/mol
- CC(C)S.N#CC1=NS1: Ea = 57.8 ± 0.7 kcal/mol   energy change 32.9 ± 0.6 kcal/mol
- CC(C)SC12SN1C2=N: Ea = 91.5 ± 0.7 kcal/mol   energy change 36.3 ± 0.6 kcal/mol
C[C@@H]1[SiH2]OCCO[C@]1(C)F
- C/C=C(\C)OCCO[SiH2]F: Ea = 20.9 ± 0.7 kcal/mol   energy change -25.5 ± 0.7 kcal/mol
- C/C=C(/C)F.C1CO[SiH2]O1: Ea = 34.8 ± 0.7 kcal/mol   energy change -1.0 ± 0.7 kcal/mol
- C=C(F)C(C)[SiH2]OCCO: Ea = 69.2 ± 0.7 kcal/mol   energy change 15.8 ± 0.7 kcal/mol
- C/C(F)=C(\C)[SiH2]OCCO: Ea = 70.1 ± 0.7 kcal/mol   energy change 12.7 ± 0.7 kcal/mol
- C=CO[C@](C)(F)[C@H](C)[SiH2]O: Ea = 72.7 ± 0.7 kcal/mol   energy change 2.6 ± 0.7 kcal/mol
- C=CO[SiH2][C@@H](C)[C@](C)(O)F: Ea = 74.1 ± 0.7 kcal/mol   energy change 2.4 ± 0.7 kcal/mol
- C=CC(C)(F)OCCO[SiH3]: Ea = 80.2 ± 0.7 kcal/mol   energy change 27.5 ± 0.7 kcal/mol